Calculated reactions (gas phase, no zero-point energy; reactants and products apart; closed-shell steps only)

C=N[CH:1]1N=C[BH-]1C(N(C)N)[C:2]#[NH+]>>C=N[C:1]1=[N+]=C[BH-]1C(N(C)N)[CH:2]=N
broken C1–H3; formed H3–C2
activation energy 32 ± 1 kcal/mol, ΔE -17 ± 1 kcal/mol

CB(N)CC(=O)C([NH2:1])[CH2:2]SS>>CB(N)CC(=O)C([NH3+:1])[CH-:2]SS
broken C2–H3; formed N1–H3
activation energy 60 ± 1 kcal/mol, ΔE +48 ± 1 kcal/mol

CB(C[C:2](C(N)CSS)=[O:3])[NH2:1]>>CB1C[C@@:2]([C@H](N)CSS)([OH:3])[NH:1]1
broken N1–H4; formed N1–C2, O3–H4
activation energy 62 ± 1 kcal/mol, ΔE +20 ± 1 kcal/mol

CB(N)C[C:1](C(CSS)[NH2:3])=[O:2]>>CB(N)C[C@:1]1([OH:2])[C@@H](CSS)[NH:3]1
broken N3–H4; formed C1–N3, O2–H4
activation energy 67 ± 1 kcal/mol, ΔE +25 ± 1 kcal/mol

CB(N)CC(=[O:1])[CH:2](N)CSS>>CB(N)C/C([OH:1])=[C:2](\N)CSS
broken C2–H3; formed O1–H3
activation energy 69 ± 1 kcal/mol, ΔE +10 ± 1 kcal/mol

CB(N)CC(=O)C(N)[CH2:1][S:2][SH:3]>>CB(N)CC(=O)C(N)[CH:1]=[S:2].[SH2:3]
broken C1–H4, S2–S3; formed S3–H4
activation energy 73 ± 2 kcal/mol, ΔE +24 ± 1 kcal/mol

CB(N)[CH2:1][C:2](=O)[CH:3](N)CSS>>CB(N)[CH:1]=[C:2]=O.N[CH2:3]CSS
broken C1–H4, C2–C3; formed C3–H4
activation energy 89 ± 1 kcal/mol, ΔE +21 ± 1 kcal/mol

C1SN2SC2[PH:3]1.OC(F)[N:2]=[CH2:1]>>O[C@@H](F)[N:2]([CH3:1])[P:3]1CSN2S[C@@H]21
broken P3–H4; formed C1–H4, N2–P3
activation energy 39 ± 1 kcal/mol, ΔE -38 ± 1 kcal/mol

COOCC(=O)NCC([NH2:1])=[O:2]>>COOCC(=O)NCC(=[NH:1])[OH:2]
broken N1–H3; formed O2–H3
activation energy 50 ± 1 kcal/mol, ΔE +15 ± 1 kcal/mol

NC(=O)CNC(=O)C[O:1][O:2][CH3:3]>>NC(=O)CNC(=O)C[O:1][CH2:3][OH:2]
broken O1–O2, C3–H4; formed O1–C3, O2–H4
activation energy 65 ± 2 kcal/mol, ΔE -62 ± 1 kcal/mol

C[O:3][O:2][CH2:1]C(=O)NCC(N)=O>>C[OH:3].NC(=O)CNC(=O)[CH:1]=[O:2]
broken C1–H4, O2–O3; formed O3–H4
activation energy 76 ± 1 kcal/mol, ΔE -45 ± 1 kcal/mol

COOCC(=O)N[CH2:1][C:2](=O)[NH2:3]>>COOCC(=O)N[CH3:1].O=[C:2]=[NH:3]
broken C1–C2, N3–H4; formed C1–H4
activation energy 92 ± 1 kcal/mol, ΔE +20 ± 1 kcal/mol

C[C@@H]([C@]1(Br)[S:2][C:3]1=O)[BH2:1]>>C[C@H]1[C@@](Br)([CH:3]=O)[S:2][BH:1]1
broken B1–H4, S2–C3; formed B1–S2, C3–H4
activation energy 7 ± 1 kcal/mol, ΔE -32 ± 1 kcal/mol

C[C@H:2]([BH2:1])[C@@:3]1(Br)C(=[O:5])[S:4]1>>C/[CH:2]=[C:3](\Br)C(=[S:4])[O:5][BH2:1]
broken B1–C2, C3–S4; formed B1–O5
activation energy 13 ± 1 kcal/mol, ΔE -32 ± 1 kcal/mol

C[C@H:2]([BH2:1])[C@@:3]1(Br)C(=O)[S:4]1>>C/[CH:2]=[C:3](\Br)C(=O)[S:4][BH2:1]
broken B1–C2, C3–S4; formed B1–S4
activation energy 34 ± 2 kcal/mol, ΔE -27 ± 1 kcal/mol

C=[C:1]=C[CH:2]1C[CH:3]=C(F)[S:4]1>>C=[C:1]1C=[CH:2]C[CH:3]1C(F)=[S:4]
broken C2–S4; formed C1–C3
activation energy 31 ± 1 kcal/mol, ΔE -26 ± 1 kcal/mol

C=[C:1]=C[CH:2]1[CH2:3]C=C(F)[S:4]1>>C=[CH:1]/C=[CH:2]\[CH:3]=C/C(F)=[S:4]
broken C2–S4, C3–H5; formed C1–H5
activation energy 48 ± 1 kcal/mol, ΔE -12 ± 1 kcal/mol

FC1=CC[CH:2](C=C=[CH2:1])[S:3]1>>F/C(=C/C/[CH:2]=C\C#[CH:1])[SH:3]
broken C1–H4, C2–S3; formed S3–H4
activation energy 53 ± 1 kcal/mol, ΔE +16 ± 1 kcal/mol

F[C:4]1=[CH:3]CC([CH:2]=C=[CH2:1])S1>>F[C@@:4]12S[C@@H](C[CH2:3]1)[C@H:2]2C#[CH:1]
broken C1–H5; formed C2–C4, C3–H5
activation energy 66 ± 1 kcal/mol, ΔE +3 ± 1 kcal/mol

CN(CO)[CH:2]([BH2:1])[CH3:3]>>C/[N+](CO)=[CH:2]/[CH2:3][BH3-:1]
broken B1–C2, C3–H4; formed B1–C3, B1–H4
activation energy 21 ± 1 kcal/mol, ΔE +5 ± 1 kcal/mol

BC(C)[N:1](C)[CH2:2][OH:3]>>BC(C)[NH:1]C.[CH2:2]=[O:3]
broken N1–C2, O3–H4; formed N1–H4
activation energy 38 ± 1 kcal/mol, ΔE +19 ± 1 kcal/mol

C[N:3](CO)C([BH2:1])[CH3:2]>>C[NH+:3](CO)C1[BH2-:1][CH2:2]1
broken C2–H4; formed B1–C2, N3–H4
activation energy 55 ± 1 kcal/mol, ΔE +17 ± 1 kcal/mol

C[CH:2](N(CO)[CH3:3])[BH2:1]>>C[CH2:2]N(CO)[CH2:3][BH2:1]
broken B1–C2, C3–H4; formed B1–C3, C2–H4
activation energy 69 ± 1 kcal/mol, ΔE -2 ± 1 kcal/mol

CNC(=O)[CH2:1][O:2][N+:3](=O)[O-:4]>>CNC(=O)[CH:1]=[O:2].O=[N:3][OH:4]
broken C1–H5, O2–N3; formed O4–H5
activation energy 41 ± 1 kcal/mol, ΔE -18 ± 1 kcal/mol

C[NH:1]C(=O)C[O:2][N+:3](=O)[O-]>>C[N:1](C(=O)C[OH:2])[N+:3](=O)[O-]
broken N1–H4, O2–N3; formed N1–N3, O2–H4
activation energy 58 ± 1 kcal/mol, ΔE -5 ± 1 kcal/mol

CP(C)c1cc(=O)[nH]c(=[O:2])[nH:1]1>>CP(C)c1cc(=O)[nH]c([OH:2])[n:1]1
broken N1–H3; formed O2–H3
activation energy 45 ± 1 kcal/mol, ΔE +11 ± 1 kcal/mol

CP(C)c1cc(=O)[nH:2]c(=[O:1])[nH]1>>CP(C)c1cc(=O)[n:2]c([OH:1])[nH]1
broken N2–H3; formed O1–H3
activation energy 49 ± 1 kcal/mol, ΔE +18 ± 1 kcal/mol

CP(C)c1c[c:1](=O)[nH:4][c:3](=O)[nH:2]1>>CP(C)C(C=[C:1]=O)=[NH:2].O=[C:3]=[NH:4]
broken C1–N4, N2–C3
activation energy 69 ± 1 kcal/mol, ΔE +60 ± 1 kcal/mol

CP(C)c1c[c:1](=O)[nH:3]c(=[O:2])[nH]1>>CP(C)c1c[c:1](=O)[o:2]c(=[NH:3])[nH]1
broken C1–N3; formed C1–O2
activation energy 71 ± 1 kcal/mol, ΔE +27 ± 1 kcal/mol

CP(C)c1cc(=O)[nH:2]c(=O)[nH:1]1>>CP(C)C1=CC(=O)[NH2+:2]C([O-])=[N:1]1
broken N1–H3; formed N2–H3
activation energy 83 ± 1 kcal/mol, ΔE +44 ± 1 kcal/mol

Cc1ccc(C2C(=O)NC(=[O:1])[NH:2]2)cc1>>Cc1ccc(C2C(=O)NC([OH:1])=[N:2]2)cc1
broken N2–H3; formed O1–H3
activation energy 56 ± 1 kcal/mol, ΔE +16 ± 1 kcal/mol

Cc1ccc([CH:1]2NC(=O)N[C:2]2=[O:3])cc1>>Cc1ccc([C@@:1]23NC(=O)N[C@@H:2]2[O:3]3)cc1
broken C1–H4; formed C1–O3, C2–H4
activation energy 60 ± 1 kcal/mol, ΔE +32 ± 1 kcal/mol

Cc1ccc(C2C(=O)[NH:3][C:1](=O)[NH:2]2)cc1>>Cc1ccc(C(C(=O)[NH2:3])[N:2]=[C:1]=O)cc1
broken C1–N3, N2–H4; formed N3–H4
activation energy 83 ± 1 kcal/mol, ΔE +16 ± 1 kcal/mol

Cc1ccc([CH:1]2NC(=O)[NH:3][C:2]2=O)cc1>>Cc1ccc([CH2:1]NC(=O)[N:3]=[C:2]=O)cc1
broken C1–C2, N3–H4; formed C1–H4
activation energy 107 ± 1 kcal/mol, ΔE +15 ± 1 kcal/mol

C=CCCNC(=O)[CH2:1]S(C)=[O:2]>>C=CCCN/C([O-])=[CH:1]/[S+](C)[OH:2]
broken C1–H3; formed O2–H3
activation energy 48 ± 1 kcal/mol, ΔE +19 ± 1 kcal/mol

C=CCCNC(=O)CS([CH3:1])=[O:2]>>C=CCCNC(=O)C[S+]([CH2-:1])[OH:2]
broken C1–H3; formed O2–H3
activation energy 51 ± 1 kcal/mol, ΔE +29 ± 1 kcal/mol

C=CCC[NH:3][C:2](=O)[CH2:1]S(C)=[O:4]>>C=CCC[N:3]=[C:2]=O.C[S+]([CH2-:1])[OH:4]
broken C1–C2, N3–H5; formed O4–H5
activation energy 56 ± 1 kcal/mol, ΔE +47 ± 1 kcal/mol

CS(=O)CC(=[O:1])[NH:2]CC[CH:3]=[CH2:4]>>CS(=O)CC1=[N:2]CC[CH:3]([CH3:4])[O:1]1
broken N2–H5; formed O1–C3, C4–H5
activation energy 57 ± 1 kcal/mol, ΔE 0 ± 1 kcal/mol

C=CCCN[C:2](=O)[CH2:1]S(C)=[O:3]>>C=CCCN[C:2](=O)[O:3][S+](C)[CH2-:1]
broken C1–C2; formed C2–O3
activation energy 59 ± 1 kcal/mol, ΔE +22 ± 1 kcal/mol

C=CCCN[C:1](CS([CH3:3])=[O:4])=[O:2]>>C=CCCN[C:1]1([OH:2])C[S+]([CH2-:3])[O:4]1
broken C3–H5; formed C1–O4, O2–H5
activation energy 67 ± 1 kcal/mol, ΔE +46 ± 1 kcal/mol

C[CH:1]1CCC[S:2][CH2:3]1>>C[C:1](CCC[SH:2])=[CH2:3]
broken C1–H4, S2–C3; formed S2–H4
activation energy 78 ± 2 kcal/mol, ΔE +20 ± 1 kcal/mol

CC1CC[CH2:1][S:2][CH2:3]1>>CC(CC[CH:1]=[S:2])[CH3:3]
broken C1–H4, S2–C3; formed C3–H4
activation energy 81 ± 2 kcal/mol, ΔE +19 ± 1 kcal/mol

CC1CC[CH2:1][S:2][CH2:3]1>>CC(CC[CH3:1])[CH:3]=[S:2]
broken C1–S2, C3–H4; formed C1–H4
activation energy 82 ± 2 kcal/mol, ΔE +19 ± 1 kcal/mol

CC1C[CH2:1][CH2:2][S:3]C1>>CC(C[CH:1]=[CH2:2])C[SH:3]
broken C1–H4, C2–S3; formed S3–H4
activation energy 83 ± 2 kcal/mol, ΔE +22 ± 1 kcal/mol

C1C[CH:2]([CH3:1])[CH2:4][S:3]C1>>C(C/[CH:2]=[CH:4]\[CH3:1])C[SH:3]
broken C1–C2, S3–C4, C4–H5; formed C1–C4, S3–H5
activation energy 104 ± 1 kcal/mol, ΔE +21 ± 1 kcal/mol